Isomers, calculated energies in kcal/mol (gas phase, no zero-point energy; best shapes found; ±0.8 kcal/mol)

CCC(COCCCl)OC=O  0.0
CCC(O)(C=O)COCCCl  7.8
CC[C@@H](O)CO[C@H](C=O)CCl  11.6
CCC(C[OH+][CH-]CCl)OC=O  84.8

CCCC(F)C=O  0.0
CC/C=C/C(O)F  1.5
CCC[C@@H]1O[C@@H]1F  15.8